Calculated reactions, lowest barriers found (gas phase, electronic energies; products apart; closed-shell steps only)

reactant: C=C[C@@H](O)[C@@](N)(O)C(=C)C
product: C=CC(O)C(=O)C(=C)C.N
reaction energy: 5.2 ± 0.7 kcal/mol
barrier: 35.5 ± 0.7 kcal/mol

reactant: C=C[C@@H](O)[C@@](N)(O)C(=C)C
product: C/C(CC/C=C/O)=C(/N)O
reaction energy: -2.0 ± 0.7 kcal/mol
barrier: 43.1 ± 0.7 kcal/mol

reactant: C=C[C@@H](O)[C@@](N)(O)C(=C)C
product: C/C=C/O.C=C(C)C(=N)O
reaction energy: 5.2 ± 0.7 kcal/mol
barrier: 52.4 ± 0.7 kcal/mol

reactant: C=C[C@@H](O)[C@@](N)(O)C(=C)C
product: C=CC(O)C(=N)C(=C)C.O
reaction energy: 9.2 ± 0.7 kcal/mol
barrier: 60.4 ± 0.7 kcal/mol

reactant: C=C[C@@H](O)[C@@](N)(O)C(=C)C
product: C=C[C@@H](O)[C@@]1(N)OC1(C)C
reaction energy: 6.0 ± 0.7 kcal/mol
barrier: 67.4 ± 0.7 kcal/mol

reactant: C=C[C@@H](O)[C@@](N)(O)C(=C)C
product: C=C[C@H]1OC[C@@H](C)[C@]1(N)O
reaction energy: -7.7 ± 0.7 kcal/mol
barrier: 79.1 ± 0.7 kcal/mol

reactant: CON(C#CCl)CCN
product: C=O.NCCN=C=CCl
reaction energy: -40.9 ± 0.6 kcal/mol
barrier: 25.4 ± 0.6 kcal/mol

reactant: CON(C#CCl)CCN
product: CON1[C][C@@H](Cl)[C@H](N)C1
reaction energy: -22.7 ± 0.6 kcal/mol
barrier: 45.2 ± 0.6 kcal/mol

reactant: CON(C#CCl)CCN
product: CON1[C]C(Cl)NCC1
reaction energy: -22.0 ± 0.6 kcal/mol
barrier: 48.0 ± 0.7 kcal/mol

reactant: C=CC(C)S/N=C/C
product: C/C=C/CC(C)N=S
reaction energy: 15.7 ± 2.1 kcal/mol
barrier: 27.0 ± 0.6 kcal/mol

reactant: C=CC(C)S/N=C/C
product: C/C=C\CC(C)N=S
reaction energy: 16.4 ± 2.1 kcal/mol
barrier: 27.6 ± 0.6 kcal/mol

reactant: C=CC(C)S/N=C/C
product: C/C=C/CS/N=C/C
reaction energy: -0.5 ± 0.6 kcal/mol
barrier: 41.0 ± 0.6 kcal/mol

reactant: C=CC(C)S/N=C/C
product: C=CC=C.CCN=S
reaction energy: 41.0 ± 2.1 kcal/mol
barrier: 57.6 ± 0.6 kcal/mol

reactant: C=CC(C)S/N=C/C
product: C=CNSC(C)C=C
reaction energy: 5.7 ± 0.6 kcal/mol
barrier: 66.1 ± 0.6 kcal/mol

reactant: C=CC(C)S/N=C/C
product: C=C=CC.CCN=S
reaction energy: 53.9 ± 2.1 kcal/mol
barrier: 70.3 ± 0.6 kcal/mol

reactant: C=CC(C)S/N=C/C
product: CCN1CC=C(C)S1
reaction energy: -6.1 ± 0.6 kcal/mol
barrier: 70.4 ± 0.6 kcal/mol

reactant: C=C[C@@H](N)[C@@H](C)SC
product: C/C=C\N.C=CSC
reaction energy: 18.5 ± 0.6 kcal/mol
barrier: 57.8 ± 0.6 kcal/mol

reactant: C=C[C@@H](N)[C@@H](C)SC
product: CS[C@H](C)[C@@H]1N[C@H]1C
reaction energy: 6.4 ± 0.6 kcal/mol
barrier: 77.7 ± 0.6 kcal/mol

reactant: C=C[C@@H](N)[C@@H](C)SC
product: C=CC(N)(CC)SC
reaction energy: -1.4 ± 0.6 kcal/mol
barrier: 78.0 ± 0.6 kcal/mol

reactant: C=C[C@@H](N)[C@@H](C)SC
product: C=CC=N.CC(C)S
reaction energy: 13.7 ± 0.6 kcal/mol
barrier: 95.0 ± 0.7 kcal/mol

reactant: C=C[C@@H](N)[C@@H](C)SC
product: C=CC=N.CCSC
reaction energy: 16.4 ± 0.6 kcal/mol
barrier: 98.9 ± 0.6 kcal/mol

reactant: C=C[C@@H](N)[C@@H](C)SC
product: C=C.CSC(C)C=N
reaction energy: 20.8 ± 0.6 kcal/mol
barrier: 104.5 ± 0.6 kcal/mol